Lowest calculated barriers found (electronic energies, gas phase; reactants and products apart)

Br.[N-]=[N+]=CCCl
→ ClCCBr.N#N: barrier 6.0 ± 0.5 kcal/mol, energy change -67.8 ± 0.4 kcal/mol
→ C=C/N=N\Br.Cl: barrier 12.9 ± 0.5 kcal/mol, energy change +7.1 ± 0.4 kcal/mol
→ N=NC(Br)CCl: barrier 16.8 ± 0.4 kcal/mol, energy change -12.5 ± 0.4 kcal/mol  (addition)

Cl.[N-]=[N+]=CC(F)F
→ FC(F)CCl.N#N: barrier 14.1 ± 0.5 kcal/mol, energy change -65.2 ± 0.5 kcal/mol

C#N.C=C(C)C=[N+]=[N-]
→ C=C(C)C1C=NN=N1: barrier 17.4 ± 0.6 kcal/mol, energy change -9.0 ± 0.6 kcal/mol  ([3+2] cycloaddition)
→ C=C(C)C1N=CN=N1: barrier 20.6 ± 0.6 kcal/mol, energy change -21.6 ± 0.6 kcal/mol  ([3+2] cycloaddition)
→ C=C(C)C/N=N\C#N: barrier 30.1 ± 0.6 kcal/mol, energy change -0.3 ± 0.6 kcal/mol  (addition)
→ [C-]#[N+]C(N=N)C(=C)C: barrier 30.8 ± 0.6 kcal/mol, energy change +7.0 ± 0.6 kcal/mol  (addition)
→ C=C(C=[N+]=[N-])CC=N: barrier 31.0 ± 0.6 kcal/mol, energy change -7.8 ± 0.6 kcal/mol  (addition)
→ CC(=C=[N+]=[N-])CC=N: barrier 46.2 ± 0.6 kcal/mol, energy change +6.0 ± 0.6 kcal/mol  (addition)

C#N.[N-]=[N+]=CBr
→ BrC1C=NN=N1: barrier 14.9 ± 0.4 kcal/mol, energy change -15.8 ± 0.4 kcal/mol  ([3+2] cycloaddition)
→ BrC1N=CN=N1: barrier 18.5 ± 0.4 kcal/mol, energy change -28.2 ± 0.4 kcal/mol  ([3+2] cycloaddition)
→ Br/C=N/N1C=N1: barrier 36.1 ± 0.5 kcal/mol, energy change +31.0 ± 0.4 kcal/mol  ([2+1] cycloaddition)
→ C#[N+]C(Br)N=[N-]: barrier 39.7 ± 2.1 kcal/mol, energy change +35.4 ± 2.1 kcal/mol  (addition)